Isomers by computed energy, kJ/mol (electronic energies, gas phase; best shapes found)

C/C(N)=N\OCC1(O)CC1  0
CC(=N)NOCC1(O)CC1  30 ± 3
C=C(N)NOCC1(O)CC1  70 ± 3

N=CC(O)C=O  0
O=CC1CNO1  216 ± 2
O/C=C1\CNO1  253 ± 2
O=[NH+]C/C=C\[O-]  272 ± 2

CCC=C=C(O)CC  0
CCC#CC(O)CC  9 ± 1
CC/C=C1/OC1CC  31 ± 1

CCC(C)(CN)OC=O  0
CCC1(C)CNOCO1  190 ± 3
CC/C(C)=C\NOCO  232 ± 3
CC/C(C)=C/NOCO  232 ± 3
C=C(CC)CNOCO  244 ± 3
CCC1(C)C[NH+]([O-])CO1  264 ± 3

CS[C@@H]1CO[C@H](N)O1  0
CSC(O)COC=N  10 ± 2
CSCC1OCNO1  162 ± 2
CSC1COCNO1  167 ± 2
C=NOC(CO)SC  174 ± 2
C=C(ONCO)SC  208 ± 2
CS/C=C/OCNO  218 ± 2
CSC1COC[NH+]1[O-]  245 ± 2

BNC(C)CC(=O)O  0
BNCCCC(=O)O  6 ± 2
[BH3-][NH2+]C/C=C/C(=O)O  152 ± 2
[BH3-][NH+]1CC1CC(=O)O  197 ± 2